Calculated relative energies of isomers, kcal/mol (gas phase, no zero-point energy; best shapes found; ±0.8 kcal/mol)

CC(=O)/P=C(\O)CCC(N)=O < C=C(N)OP(C(=C)O)C(C)=O < C=C(N)OP1C(=O)CC1(C)O
0, 26, 28